Partners for COC1CN1: lowest computed barriers found (electronic energies, gas phase; reactants and products apart; closed-shell steps only; from a machine-learned potential)

methylenetrimethylphosphorane: COC1CN1P(C)(C)(C)C, barrier 12.1 ± 0.7 kcal/mol, ΔE -10.0 ± 0.7 kcal/mol
hydrogen sulfide: COC(S)CN, barrier 27.6 ± 0.4 kcal/mol, ΔE -32.9 ± 0.4 kcal/mol
hydrogen cyanide: COC(C#N)CN, barrier 33.8 ± 0.5 kcal/mol, ΔE -36.9 ± 0.5 kcal/mol
hydrazine: COC(CN)NN, barrier 54.9 ± 0.5 kcal/mol, ΔE -35.3 ± 0.5 kcal/mol
1,3-butadiene: C/C=C\CCOC1CN1, barrier 55.5 ± 2.1 kcal/mol, ΔE -23.0 ± 0.6 kcal/mol
hydroxylamine: CO.NOC1CN1, barrier 67.8 ± 0.5 kcal/mol, ΔE -0.1 ± 0.5 kcal/mol